Partners for c1c[nH]c(-c2cccs2)c1: lowest computed barriers found (electronic energies, gas phase; relative to separate molecules; ±0.9 kcal/mol)

- formaldehyde oxide → C1=C(c2cccs2)N[C@@H]2OOC[C@H]12 (barrier 0 kcal/mol, reaction energy -49 kcal/mol)
- formonitrile oxide → [O-]/N=C\[s+]1cccc1-c1ccc[nH]1 (barrier 23 kcal/mol, reaction energy +21 kcal/mol)
- cyclopentadiene → C1=C[C@H]2C[C@@H]1[C@H]1C=C(c3ccc[nH]3)S[C@H]12 (barrier 24 kcal/mol, reaction energy -11 kcal/mol)
- dimethylborane → CB(C)C1C=CS/C1=C1/CC=CN1 (barrier 32 kcal/mol, reaction energy +6 kcal/mol)
- furan → C1=C[C@@H]2[C@H]3C=C[C@H](O3)[C@]2(c2ccc[nH]2)S1 (barrier 34 kcal/mol, reaction energy +9 kcal/mol)
- hydroxyborane → OB[C@@H]1C=C[C@@H](c2ccc[nH]2)S1 (barrier 36 kcal/mol, reaction energy -13 kcal/mol)
- methyl vinyl ether → CO[C@@H]1C[C@H]2C=CNC2=C2SC=C[C@H]21 (barrier 39 kcal/mol, reaction energy 0 kcal/mol)
- hydrogen sulfide → SC1C=CS/C1=C1/CC=CN1 (barrier 39 kcal/mol, reaction energy +18 kcal/mol)
- hydrogen cyanide → C1=C[C@@H]2C=N[C@@H]3C=CSC3=C2N1 (barrier 40 kcal/mol, reaction energy +16 kcal/mol)
- silane → [SiH3]C1(c2cccs2)C=CCN1 (barrier 41 kcal/mol, reaction energy +4 kcal/mol)